Calculated reactions and barriers (gas phase, electronic energies; reactants and products apart; closed-shell steps only; machine-learned potential, ±3 kJ/mol)

C=C(N(O)C#[CH:1])/[C:2](Cl)=[CH:3]/Br>>C=C1N(O)[C][C@H:1]2[C@:2]1(Cl)[C@@H:3]2Br
formed C1-C2, C1-C3
barrier 138 kJ/mol; ΔE = -28 kJ/mol

ON(C#[CH:1])C(/C(Cl)=C/Br)=[CH2:2]>>O[N+]1=C(/C(Cl)=C/Br)[CH2:2][CH:1]=[C-]1
formed C1-C2
barrier 167 kJ/mol; ΔE = -15 kJ/mol

C=C(/C(Cl)=C/Br)N(C#[CH:1])[OH:2]>>C=C(/C(Cl)=C/Br)[N+](=C=[CH2:1])[O-:2]
broken O2-H3; formed C1-H3
barrier 232 kJ/mol; ΔE = 18 kJ/mol

O[N:2](C#[CH:1])[C:3](/C(Cl)=C/Br)=[CH2:4]>>Cl/C(=C\Br)[C:3]#[CH:4].O[N:2]=C=[CH2:1]
broken N2-C3, C4-H5; formed C1-H5
barrier 245 kJ/mol; ΔE = 79 kJ/mol

---

C[O:1][C@@H:2]([C@@H]1NNCC1=O)[OH:3]>>C[OH:1].O=C1CNNC1[CH:2]=[O:3]
broken O1-C2, O3-H4; formed O1-H4
barrier 186 kJ/mol; ΔE = 70 kJ/mol

CO[C@H](O)[C@@H:1]1N[NH:2]CC1=O>>COC(O)[C:1]1=C([O-])C[NH2+:2]N1
broken C1-H3; formed N2-H3
barrier 251 kJ/mol; ΔE = 165 kJ/mol

CO[C@H](O)[C@@H:1]1[NH:2]NC[C:3]1=O>>COC(O)/[CH:1]=[N:2]\NC[CH:3]=O
broken C1-C3, N2-H4; formed C3-H4
barrier 327 kJ/mol; ΔE = 47 kJ/mol

---

CC(C)(C)[CH2:1][N:2]=C=[NH:3].C[N+](=[CH2:4])[O-:5]>>CN([CH2:4][NH:3]C#[N:2])[O:5][CH2:1]C(C)(C)C
broken C1-N2; formed C1-O5, N3-C4
barrier 282 kJ/mol; ΔE = -84 kJ/mol

---

C(=[N:1]C[CH2:3]C#[N:4])=[NH:2].CN(C)C>>C(=[CH:3]C[NH:1]C#[N:2])=[NH:4].CN(C)C
broken N2-H5, C3-H6; formed N1-H6, N4-H5
barrier 173 kJ/mol; ΔE = 96 kJ/mol